Computed reactions, easiest found (gas phase, no zero-point energy; relative to separate molecules; products apart, ions in contact; closed-shell steps only; machine-learned potential)

Reactions of C=C1COC(C)(N)N1O

| product | barrier (kcal/mol) | reaction energy (kcal/mol) |
|---|---|---|
| C=C(CO)N(O)C(C)=N | 54.9 ± 0.6 | 6.3 ± 0.6 |

---

Reactions of COCO/C(C)=[O+]\CB(O)O

| product | barrier (kcal/mol) | reaction energy (kcal/mol) |
|---|---|---|
| COCO/C(C)=[O+]\B(O)CO | 68.8 ± 0.8 | 9.7 ± 0.8 |
| COCOC(C)/[O+]=C/B(O)O | 69.9 ± 0.8 | 27.0 ± 0.8 |
| C=O.CC(=O)[O+](C)CB(O)O | 74.2 ± 0.8 | 22.0 ± 0.8 |
| CC1([OH+]CB(O)O)COCO1 | 79.8 ± 0.8 | 10.0 ± 0.8 |

---

Reactions of CN[C@H](O)[C@@](C)(CO)NC

| product | barrier (kcal/mol) | reaction energy (kcal/mol) |
|---|---|---|
| CN.CNC(C)(C=O)CO | 33.5 ± 0.7 | 10.8 ± 0.7 |
| C/N=C/C(C)(CO)NC.O | 48.9 ± 0.7 | 6.7 ± 0.7 |

---

Reactions of CCN(S)C1=C=C=C(O)S1

| product | barrier (kcal/mol) | reaction energy (kcal/mol) |
|---|---|---|
| CCN(S)C1=C=CC(=O)S1 | 29.2 ± 2.1 | -58.3 ± 0.7 |

---

Reactions of CC(=O)/[O+]=C\C=C/CF

| product | barrier (kcal/mol) | reaction energy (kcal/mol) |
|---|---|---|
| CC(=[OH+])OC=C=CCF | 35.9 ± 0.7 | 11.1 ± 0.6 |

---

Reactions of C=C=C(N)NO.PCNBr

| product | barrier (kcal/mol) | reaction energy (kcal/mol) |
|---|---|---|
| N/C(NO)=C1/C[PH2]1CNBr | 45.2 ± 0.7 | 14.9 ± 0.7 |

---

Reactions of CN(C)CC1CN(C)CO1

| product | barrier (kcal/mol) | reaction energy (kcal/mol) |
|---|---|---|
| CN(C)CCCN(C)C=O | 84.3 ± 2.1 | -19.2 ± 0.7 |
| CN(C)/C=C/OCN(C)C | 116.2 ± 0.7 | 16.9 ± 0.7 |

---

Reactions of C=C(O)C=C=O.C[C@H]1[C@@H]2C[Si@H]12

| product | barrier (kcal/mol) | reaction energy (kcal/mol) |
|---|---|---|
| C[C@H]1[C@@H]2C[Si@]12C/C(O)=C\C=O | 11.8 ± 0.8 | -31.6 ± 0.8 |
| C/C(O)=C\C(=O)[Si@]12C[C@H]1[C@@H]2C | 34.8 ± 0.8 | -31.6 ± 0.8 |

---

Reactions of C[SiH](C)C(=S)OCN

| product | barrier (kcal/mol) | reaction energy (kcal/mol) |
|---|---|---|
| C[SiH](C)C(=O)SCN | 30.6 ± 0.6 | -6.0 ± 0.6 |
| C[SiH](C)S[C]OCN | 39.6 ± 0.6 | 27.6 ± 0.6 |

---

Reactions of CSCC1(O)NO1

| product | barrier (kcal/mol) | reaction energy (kcal/mol) |
|---|---|---|
| CSC/C(O)=[NH+]/[O-] | 37.9 ± 0.5 | -6.8 ± 0.5 |
| CSCC(=O)NO | 46.0 ± 0.5 | -19.6 ± 0.5 |
| CSCNC(=O)O | 46.5 ± 2.1 | -67.8 ± 0.5 |
| CS/C=C(/O)NO | 58.9 ± 0.5 | 0.5 ± 0.5 |

---

Reactions of N=C1[SiH2]/C1=C/C(=O)[SiH3]

| product | barrier (kcal/mol) | reaction energy (kcal/mol) |
|---|---|---|
| O=C=CC1=C(N[SiH3])[SiH2]1 | 15.7 ± 0.6 | -34.4 ± 0.6 |
| O=C1CC2=C(N[SiH2]1)[SiH2]2 | 25.1 ± 0.6 | -52.3 ± 0.6 |
| O=C1C=C2[SiH2]C2N[SiH2]1 | 47.6 ± 0.6 | -40.2 ± 0.6 |

---

Reactions of CC(Br)/N=C(/SCCl)C(N)=O

| product | barrier (kcal/mol) | reaction energy (kcal/mol) |
|---|---|---|
| C/C(Br)=N\C(SCCl)=C(\N)O | 43.9 ± 0.8 | 10.0 ± 0.8 |
| C/C(Br)=N/C(SCCl)=C(/N)O | 47.7 ± 0.8 | 9.0 ± 0.8 |
| CC(Br)/N=C(/SCCl)C(=N)O | 48.0 ± 0.8 | 13.1 ± 0.8 |
| C=CNC(Br)(SCCl)C(N)=O | 69.0 ± 0.8 | 8.6 ± 0.8 |
| N[C@]1(O)C[C@@H](Br)N=C1SCCl | 80.2 ± 0.8 | 4.7 ± 0.8 |